Loss of acetone, calculated (gas phase, electronic energies; products apart; closed-shell steps only; ±3 kJ/mol)

barrier, reaction energy in kJ/mol
C=CNC(N)(CO)OC(=C)C>>C=C/N=C(/N)CO.CC(C)=O  107  -19
CCC(C1=CCC1)C(C)(C)O>>CC(C)=O.CCC=C1CCC1  181  41
C=CCC/C=C(\N)OC(=C)C>>C=CCCC=C=N.CC(C)=O  202  49
CCC(C1=CCC1)C(C)(C)O>>CC(C)=O.CCCC1=CCC1  362  46